Calculated relative energies of isomers, kcal/mol (electronic energies, gas phase; best shapes found; ±0.5 kcal/mol)

isomer,energy
CN1CC[C@H](O)[C@@]1(C)F,0.0
C/N=C(\C)C(O)CCF,12.7
CC(F)N(C)CCC=O,13.0
C=C(F)N(C)CCCO,24.8
C=C(F)C(O)CCNC,25.8

isomer,energy
CCC(=O)C(=O)C=O,0.0
C[C@H]1C(=O)C(=O)[C@@H]1O,8.4
CC(C=O)C(O)=C=O,14.5
C[C@H]1C(=O)[C@@]1(O)C=O,27.5
C=CC(O)C(O)=C=O,28.6